[R][SiH2]Cl with phenol (addition): calculated barriers for 14 substituents R (electronic energies, gas phase; relative to separate molecules; lowest routes found; ±0.8 kcal/mol)

R = 4-pyridyl: Cl[SiH2]c1ccncc1.Oc1ccccc1 → OC1([SiH](Cl)c2ccncc2)C=CCC=C1

| R | barrier relative to R = H (kcal/mol) | reaction energy (kcal/mol) |
|---|---|---|
| acetoxy | -5.4 | 6.6 |
| carboxy | -3.8 | 7.0 |
| difluoromethyl | -3.5 | 6.7 |
| mercapto | -2.8 | 6.1 |
| silyl | -2.4 | 6.6 |
| formyl | -1.9 | 5.9 |
| hydroxy | -1.4 | 5.6 |
| 4-pyridyl | -1.3 | 5.5 |
| 2-thienyl | -0.4 | 5.7 |
| H | 0.0 | 7.6 |
| dimethylamino | 0.2 | 7.9 |
| isopropenyl | 0.3 | 6.9 |
| methoxy | 0.8 | 7.7 |
| allyl | 2.0 | 7.5 |
(R = H: 46.3 kcal/mol)